Calculated reaction energies (gas phase, electronic energies; reactants and products apart; ±0.03 eV)

reaction, reaction energy (eV)
CCN1CC1.S=CC1=CC1>>CC[N+]1(C2C/C2=C\[S-])CC1  -0.18
CCN1CC1.S=CC1=CC1>>CCN1C[C@@H]1[C@H]1C/C1=C/S  -1.76
CCN1CC1.S=CC1=CC1>>S/C=C1/CC1CCN1CC1  -1.56
C=C1COC1C(=N)P>>C=C1COC1C(N)=P  -0.25
C=C1COC1C(=N)P>>CC1=COC1.N#CP  0.31
C=C1COC1C(=N)P>>C=C=C.N=C(P)C=O  0.72
NCC(C=O)CC(=O)O>>O=CC1CNC(O)(O)C1  0.35
NCC(C=O)CC(=O)O>>O.O=CC1CNC(=O)C1  0.14
NCC(C=O)CC(=O)O>>NC[C@@H]1CC(=O)O[C@H]1O  -0.21
NCC(C=O)CC(=O)O>>NCC1=COC(O)(O)C1  0.66
NCC(C=O)CC(=O)O>>NC[C@@H]1C=C(O)O[C@@H]1O  0.69
NCC(C=O)CC(=O)O>>N=CC(CO)CC(=O)O  0.14
NCC(C=O)CC(=O)O>>NC/C(=C\O)CC(=O)O  0.14
NCC(C=O)CC(=O)O>>CC(C=O)CN.O=C=O  -0.23
C=C(OC)C(=O)S>>C=C(OC)C(O)=S  0.16
C=C(OC)C(=O)S>>COC1(C)SC1=O  0.31
C=C(OC)C(=O)S>>C=COC.O=C=S  -0.21
C=C(OC)C(=O)S>>C=C=C(O)S.C=O  2.12